Easiest reactions found, calculated (gas phase, electronic energies; relative to separate molecules; from a machine-learned potential, ±1 kcal/mol)

reactant: C1=CCC=C1.NCc1ccc(F)cc1
product: NC[C@@]12C=CC(F)=C[C@@H]1[C@H]1C=C[C@@H]2C1
barrier: 32 kcal/mol
reaction energy: 4 kcal/mol

reactant: C1=CCC=C1.NCc1ccc(F)cc1
product: NCc1ccc(F)c(C2C=CCC2)c1
barrier: 47 kcal/mol
reaction energy: -21 kcal/mol

reactant: C1=CCC=C1.NCc1ccc(F)cc1
product: NCC1=C[C@@H](C2C=CC=C2)[C@H](F)C=C1
barrier: 51 kcal/mol
reaction energy: 10 kcal/mol

reactant: C1=CCC=C1.NCc1ccc(F)cc1
product: NCC1=C=CC(F)(C2CC=CC2)C=C1
barrier: 101 kcal/mol
reaction energy: 56 kcal/mol